Calculated barriers (gas phase, no zero-point energy; closed-shell steps only; machine-learned potential)

CC[C:1](ON)([OH:2])[N:3](C)SC → CC[C:1](ON)=[O:2].CS[NH:3]C (fragmentation): broken C1–N3, O2–H4; formed N3–H4; barrier 38.7 ± 0.7 kcal/mol

CSN(C)[C:2](ON)([CH2:1]C)[OH:3] → CSN(C)/[C:2](ON)=[CH:1]\C.[OH2:3] (loss of water): broken C1–H4, C2–O3; formed O3–H4; barrier 74.2 ± 0.7 kcal/mol

CSN(C)[C:2](ON)([CH2:1]C)[OH:3] → CSN(C)[C:2](ON)=[O:3].C[CH3:1] (loss of ethane): broken C1–C2, O3–H4; formed C1–H4; barrier 81.2 ± 0.7 kcal/mol

C/N=C(\C)SC1=C[CH:1](C)[CH2:2]1 → C/N=C(\C)SC(/C=[CH:1]/C)=[CH2:2] (ring opening): broken C1–C2; barrier 35.1 ± 0.7 kcal/mol

CC1C[C:3](S/[C:2](C)=N/[CH3:1])=[CH:4]1 → C[C@@H]1C[C@:3]2(S[C@:2]2(C)N=[CH2:1])[CH2:4]1 (rearrangement): broken C1–H5; formed C2–C3, C4–H5; barrier 56.2 ± 0.7 kcal/mol

C/N=[C:1](\[CH3:2])[S:3]C1=[CH:4]C(C)C1 → CC1CC(=[S:3])[CH2:4]1.CN=[C:1]=[CH2:2] (fragmentation): broken C1–S3, C2–H5; formed C4–H5; barrier 61.6 ± 0.8 kcal/mol

O=N[C@:1]1(C#C[OH:2])[C@@H]([SiH3])[S:3]1 → O=N[C:1](=C=C=[O:2])C([SiH3])[SH:3] (rearrangement): broken C1–S3, O2–H4; formed S3–H4; barrier 39.8 ± 0.6 kcal/mol

O=N[C@@:1]1(C#[C:2]O)S[C@@H:3]1[SiH3:4] → O=N[C:1](=C=[CH:2]O)S[CH:3]=[SiH2:4] (rearrangement): broken C1–C3, Si4–H5; formed C2–H5; barrier 44.6 ± 0.6 kcal/mol

O=N[C@:1]1(C#[C:2]O)[C@@H]([SiH3])[S:3]1 → O=N[C:1]1=C=[C:2](O)[S:3]C1[SiH3] ([1,3] shift of a group): broken C1–S3; formed C2–S3; barrier 49.6 ± 0.6 kcal/mol

NCO[C@@:1]1(Br)[C@@H:2]2[CH2:3][C@H:4]12 → NCO/[C:1](Br)=[CH:2]\[CH:4]=[CH2:3] (rearrangement): broken C1–C4, C2–C3; barrier 64.7 ± 2.1 kcal/mol

NC[O:1][C@@]1(Br)[C@@H]2C[C@@H:2]21 → NC[OH+:1][C@@]1(Br)[C@@H]2C[C-:2]21 ([1,3] hydrogen shift): broken C2–H3; formed O1–H3; barrier 80.4 ± 0.6 kcal/mol